Computed reactions and barriers (electronic energies, gas phase; ±1.8 kJ/mol)

reactant: SC1=[N:1][C:2]12[CH2:3][O:4]2
product: SC1=[N:1][CH2:3][C:2]1=[O:4]
bonds: broken N1-C2, C3-O4; formed N1-C3
reaction energy: -184 kJ/mol
barrier: 144 kJ/mol

reactant: C1[C:2]2(N=C2[SH:1])[O:3]1
product: C([C:2]1=NC1=[S:1])[OH:3]
bonds: broken S1-H4, C2-O3; formed O3-H4
reaction energy: -81 kJ/mol
barrier: 154 kJ/mol

reactant: SC1=N[C:1]12[CH2:2][O:3]2
product: SC1=N[CH:1]1[CH:2]=[O:3]
bonds: broken C1-O3, C2-H4; formed C1-H4
reaction energy: -122 kJ/mol
barrier: 182 kJ/mol

reactant: C1OC12C([SH:1])=[N:2]2
product: C1OC12C(=[S:1])[NH:2]2
bonds: broken S1-H3; formed N2-H3
reaction energy: -7 kJ/mol
barrier: 217 kJ/mol

reactant: N1=C([SH:1])[C:2]12O[CH2:3]2
product: N1=[C:2](O[CH3:3])C1=[S:1]
bonds: broken S1-H4, C2-C3; formed C3-H4
reaction energy: -85 kJ/mol
barrier: 269 kJ/mol